Loss of methylamine, calculated (electronic energies, gas phase; products apart; closed-shell steps only; ±0.6 kcal/mol)

barrier, reaction energy in kcal/mol
CCC(O)(NC)O[SiH3]>>CCC(=O)O[SiH3].CN  33  0
CN[C@](C)(O)[C@H](Cl)[C@@H](C)O>>CC(=O)[C@H](Cl)[C@@H](C)O.CN  38  +10
C=C[C@H](O)[C@@](O)(NC)OC>>C=CC(O)C(=O)OC.CN  40  0
CNC(O)CN>>CN.NCC=O  41  +16
CNN(S)C#CC1C=C1C>>CC1=CC1=C=C=NS.CN  66  -9
CNNCN>>CN.N=CN  70  -17
CC(C)(COCN)N(O)C[SiH3]>>CC(C)(C=O)N(O)C[SiH3].CN  70  +10
CNC(N)(C=O)OC>>CN.CNC(=O)C=O  70  -9
CN[C@]1(C)CO[C@@H]1N>>C=C1COC1N.CN  71  +25
CC1=NC1(O)CN>>CC1=NC1=O.CN  94  +20